[1,6] hydrogen shift, calculated barrier and reaction energy (electronic energies, gas phase; closed-shell steps only; ±0.5 kcal/mol)

barrier, reaction energy in kcal/mol
O=C([O-])CC(=O)C(=O)O>>O=C(O)CC(=O)C(=O)[O-]  4  -17
CC(=O)C(=O)CC(=O)[O-]>>C=C([O-])C(=O)CC(=O)O  20  15
CC(=O)OCC(=O)/C=C(/C)[O-]>>C=C([O-])OC/C(O)=C/C(C)=O  35  27
C=C1OCN=C=C1F>>CC1=C(F)[C]N=CO1  59  -8
C#CC(=O)CC(=O)[O-]>>[C-]#CC(=O)CC(=O)O  24  9